Easiest calculated reactions found for CN=C=O, by partner (gas phase, electronic energies; relative to the pair in contact; ±1.9 kJ/mol)

barrier and reaction energy in kJ/mol
azide ion → C/N=C(/[O-])N=[N+]=[N-]   11   8
acetaldehyde enolate → C=CO/C([O-])=N\C   5   -38
acetate → C/N=C(/[O-])OC(C)=O   17   10
cyanide → C/N=C(/[O-])C#N   11   -36
methaniminium → CN(C#[O+])CN   14   5
borohydride → [BH3-]N(C)C=O   87   -154